Calculated start, saddle point and product (electronic energies, gas phase; ±0.02 eV)

C=C[C@@H]1[C@@H](O)N1C → C=NC(O)/C=C\C

Reactant (Å):
C 0.93 -1.81 -0.98
C -0.19 -1.46 -0.34
C -0.84 -0.13 -0.46
C -0.07 1.12 -0.65
O -0.52 2.18 -1.42
N -0.71 0.90 0.61
C 0.15 0.60 1.75
H 1.35 -2.80 -0.87
H 1.45 -1.12 -1.63
H -0.68 -2.18 0.30
H -1.85 -0.15 -0.86
H 1.01 1.04 -0.69
H -1.36 2.44 -1.06
H 0.45 1.54 2.21
H -0.42 0.02 2.48
H 1.04 0.03 1.48

Transition state (Å), 1.20 eV above it:
C 1.04 -1.46 -0.11
C -0.26 -1.44 -0.63
C -0.92 -0.26 -0.89
C -0.35 1.09 -0.68
O -1.05 2.14 -1.28
N -0.66 0.94 0.72
C 0.40 0.56 1.48
H 1.46 -2.40 0.21
H 1.76 -0.72 -0.44
H -0.85 -2.35 -0.59
H -1.98 -0.28 -1.10
H 0.71 1.21 -0.92
H -1.84 2.27 -0.76
H 1.35 1.06 1.27
H 0.17 0.45 2.53
H 0.75 -0.61 1.09

Product (Å), at -0.66 eV:
C 1.23 -1.74 -0.52
C -0.25 -1.57 -0.62
C -0.95 -0.43 -0.52
C -0.39 0.94 -0.30
O -0.81 1.84 -1.29
N -0.87 1.43 0.99
C 0.01 1.64 1.88
H 1.61 -2.25 -1.40
H 1.76 -0.80 -0.42
H -0.82 -2.47 -0.79
H -2.03 -0.46 -0.60
H 0.70 0.94 -0.35
H -1.73 2.06 -1.11
H 1.08 1.46 1.72
H -0.30 2.00 2.85
H 1.48 -2.37 0.34

Bond lengths, start to saddle to product (Å; atoms in order): C3-N6 1.49, 2.03, 2.40; C7-H16 1.09, 1.28, 4.53; C1-H16 3.07, 1.50, 1.09


C=N/C(F)=C(/CS)N(C)N → C=[N+](N)[C-](CS)/C(F)=N\C ([1,6] hydrogen shift)

Reactant (Å):
C 2.27 1.29 -0.12
N 1.65 1.18 -1.22
C 0.83 0.07 -1.38
F 1.13 -0.57 -2.53
C -0.21 -0.38 -0.65
C -0.88 -1.66 -1.04
S -0.08 -3.16 -0.38
N -0.84 0.32 0.39
C -0.61 1.73 0.62
N -0.93 -0.46 1.57
H 2.90 2.16 0.05
H 2.21 0.54 0.67
H -1.92 -1.64 -0.71
H -0.86 -1.79 -2.12
H -0.34 -2.88 0.90
H -0.56 2.25 -0.34
H 0.31 1.94 1.18
H -1.45 2.11 1.19
H -0.13 -0.28 2.17
H -1.76 -0.16 2.07

Transition state (Å), 1.00 eV above it:
C 1.91 1.51 0.08
N 1.70 1.14 -1.21
C 0.85 0.17 -1.43
F 0.92 -0.34 -2.69
C -0.14 -0.41 -0.63
C -0.76 -1.73 -0.98
S 0.09 -3.18 -0.27
N -0.67 0.30 0.42
C -0.60 1.65 0.53
N -1.11 -0.48 1.51
H 2.67 2.27 0.21
H 1.97 0.70 0.82
H -1.80 -1.76 -0.67
H -0.70 -1.87 -2.05
H -0.33 -2.98 0.98
H -0.80 2.19 -0.39
H 0.78 1.98 0.54
H -1.02 2.05 1.44
H -0.34 -0.59 2.16
H -1.86 0.02 1.97

Product (Å), at 0.49 eV:
C 1.96 1.55 0.01
N 1.59 1.20 -1.33
C 0.68 0.34 -1.51
F 0.51 -0.08 -2.79
C -0.20 -0.36 -0.61
C -0.59 -1.78 -0.84
S 0.34 -3.04 0.13
N -0.76 0.32 0.43
C -0.97 1.63 0.52
N -1.23 -0.49 1.48
H 2.99 1.90 0.02
H 1.86 0.72 0.71
H -1.65 -1.95 -0.65
H -0.39 -2.02 -1.88
H -0.57 -3.17 1.10
H -0.85 2.22 -0.37
H 1.32 2.37 0.38
H -1.14 2.06 1.49
H -0.42 -0.91 1.93
H -1.72 0.11 2.13

Bond lengths, start to saddle to product (Å; atoms in order): C9-H17 1.10, 1.41, 2.41; C1-H17 2.44, 1.31, 1.10


O=C(O)C[C@@H]1N[C@@H]1S → NC(C=S)CC(=O)O

Reactant (Å):
C 0.53 0.30 -0.42
N 0.31 -1.05 -0.99
C 1.63 -0.69 -0.47
C -0.22 0.60 0.84
C -1.70 0.75 0.62
O -2.56 0.39 1.38
O -1.98 1.39 -0.53
S 2.24 -1.61 0.94
H 0.59 1.11 -1.13
H 0.30 -1.03 -2.00
H 2.42 -0.51 -1.19
H 0.14 1.53 1.27
H -0.08 -0.18 1.58
H -2.95 1.46 -0.57
H 1.12 -2.33 1.10

Transition state (Å), 1.38 eV above it:
C 0.57 0.29 -0.36
N 0.43 -1.09 -0.89
C 1.77 -0.57 -0.43
C -0.15 0.62 0.91
C -1.64 0.70 0.77
O -2.44 0.43 1.62
O -2.01 1.15 -0.46
S 2.11 -1.69 0.92
H 0.48 1.03 -1.15
H 0.22 -1.19 -1.88
H 2.51 -0.36 -1.19
H 0.19 1.60 1.25
H 0.09 -0.10 1.69
H -2.98 1.20 -0.44
H 0.64 -1.90 0.09

Product (Å), at -0.55 eV:
C 0.64 -0.11 -0.37
N -0.02 -1.11 -1.19
C 2.05 -0.57 -0.14
C -0.09 0.25 0.92
C -1.50 0.71 0.67
O -2.48 0.32 1.25
O -1.56 1.64 -0.31
S 2.89 -0.51 1.23
H 0.72 0.79 -0.99
H -0.87 -0.74 -1.61
H 2.51 -0.97 -1.05
H 0.44 1.05 1.44
H -0.14 -0.61 1.59
H -2.49 1.90 -0.38
H -0.29 -1.92 -0.64

Bond lengths, start to saddle to product (Å; atoms in order): N2-C3 1.46, 1.51, 2.39; S8-H15 1.34, 1.70, 3.94; N2-H15 2.58, 1.29, 1.01